Loss of ethane, calculated reaction energy and barrier (electronic energies, gas phase; products apart; closed-shell steps only)

reaction energy, barrier in eV
CCCC[SiH](O)OC(C)C | C=C[SiH](O)OC(C)C.CC | 1.00 ± 0.03 | 4.69 ± 0.03
CC[C@@]1(OC)N=CC[C@@H]1F | CC.COC1=NC=CC1F | 0.82 ± 0.03 | 3.20 ± 0.03
CCCNC(=S)CCC | CC.CCCC1=NCS1 | 1.36 ± 0.03 | 4.39 ± 0.03
CCC(O)(C#N)CN | CC.N#CC(=O)CN | 0.89 ± 0.02 | 4.20 ± 0.02
CCC1(OC)C(=O)CC=C1C | CC.COC1=C(C)C=CC1=O | 1.10 ± 0.02 | 3.33 ± 0.09
CCC(C)(NF)N(C)N | C/C(=N/F)N(C)N.CC | 0.34 ± 0.03 | 4.20 ± 0.03
C=C(CN=O)C(O)(F)CC | C=C(CN=O)C(=O)F.CC | 0.29 ± 0.03 | 3.79 ± 0.03
CCC(=C=CS)CF | CC.FCC#CC=S | 1.11 ± 0.02 | 3.62 ± 0.02
CCC(=O)/C(C)=C(/C)O | CC.CC(=O)C(C)=C=O | 0.99 ± 0.02 | 2.80 ± 0.02
CCC1(F)CCC=N1 | CC.FC1=NC=CC1 | 1.02 ± 0.02 | 3.41 ± 0.03
CCC(O)N/C(C)=C(\C)N | C/C(N)=C(/C)NC=O.CC | -0.01 ± 0.03 | 3.56 ± 0.03
CCC(N)CCF | CC.N=CCCF | 0.78 ± 0.02 | 4.48 ± 0.02